Easiest reactions found, calculated (gas phase, electronic energies; relative to the pair in contact; products in contact; ±0.9 kcal/mol)

Start: C=[O+]C.CS(=O)C1=CC(=O)OC1=O
→ COCOC1=C2C(O[S+]2C)C(=O)O1: barrier 44.6 kcal/mol   energy change 29.8 kcal/mol
→ C=O.COC(=O)/C(=C\C#[O+])S(C)=O: barrier 56.2 kcal/mol   energy change 8.6 kcal/mol

---

Start: CN(C)C1=CC(=O)OC1=O.[Br-]
→ C/N=C1/C=C([O-])OC1=O.CBr: barrier 39.8 kcal/mol   energy change 30.0 kcal/mol

---

Start: CC(=O)[O-].C[Si](C)(C)C1=CC(=O)OC1=O
→ CC(=O)OC(=O)/C(=C\C(=O)[O-])[Si](C)(C)C: barrier 12.0 kcal/mol   energy change 6.4 kcal/mol

---

Start: CC#[O+].O=C1C=C(Br)C(=O)O1
→ CC(=O)OC(=O)/C(Br)=C\C#[O+]: barrier 15.7 kcal/mol   energy change 13.8 kcal/mol